Addition, calculated reaction energy and barrier (electronic energies, gas phase; relative to separate molecules; closed-shell steps only)

(reaction energy, barrier; eV)
CBC.ClCc1ccc[nH]1 | CB(C)C1C=C(CCl)NC1 | -0.41 ± 0.03 | 0.66 ± 0.03
C/C(O)=C(/N)O.CSc1cscn1 | CSC1=CS[C@@H]([C@@](N)(O)C(C)=O)N1 | -0.54 ± 0.04 | 0.83 ± 0.04
Br.Cc1ccc(-c2ccc[nH]2)cc1 | Cc1ccc([C@@H]2C=C[C@@H](Br)N2)cc1 | 0.22 ± 0.04 | 0.84 ± 0.04
O=P(O)(O)O.[SiH3]c1ccc[nH]1 | O=P(O)(O)OC1CC=C([SiH3])N1 | 0.26 ± 0.03 | 1.02 ± 0.03
C#[N+][O-].N#Cc1ccc[nH]1 | N#Cc1cc(/C=N\O)c[nH]1 | -1.64 ± 0.03 | 1.06 ± 0.03
C=[N+](C)[O-].c1cc[nH]c1 | CN([O-])CC1C=CC=[NH+]1 | 1.04 ± 0.09 | 1.07 ± 0.09
C=CCc1ccc[nH]1.C=P | C=CCC1=NC=CC1PC | -0.70 ± 0.03 | 1.33 ± 0.03
C=CN(C)C.Sc1ccc[nH]1 | CN(C)CCC1C=CNC1=S | -0.77 ± 0.03 | 1.44 ± 0.03
C#[N+][O-].OB(O)c1ccc[nH]1 | O/N=C\OB(O)c1ccc[nH]1 | -1.04 ± 0.03 | 1.44 ± 0.03
N#CC1(F)CN1.O=CCOCl | N=C(O/C=C\OCl)C1(F)CN1 | -0.39 ± 0.03 | 1.45 ± 0.03
C=CO.FC(F)(F)Oc1ccc[nH]1 | O=CCC1CC=C(OC(F)(F)F)N1 | -0.49 ± 0.04 | 1.60 ± 0.04
CC(=O)O.CCc1ccc[nH]1 | CC[C@@H]1NC=C[C@H]1OC(C)=O | 0.36 ± 0.03 | 1.66 ± 0.03
C=Cc1ccc[nH]1.C=P | C=C[C@@H]1C=C[C@@H](P=C)N1 | 0.26 ± 0.03 | 1.82 ± 0.03
ClCc1ccc[nH]1.P | PC1(CCl)C=CCN1 | 0.21 ± 0.02 | 1.91 ± 0.02
C=CO.CSc1ccc[nH]1 | CSC1=N[C@@H]([C@@H](C)O)C=C1 | -0.76 ± 0.03 | 1.91 ± 0.03
C=CC=C.Fc1ccc[nH]1 | C/C=C\Cc1cc[nH]c1F | -0.95 ± 0.03 | 1.95 ± 0.03
N#CCc1ccc[nH]1.P | N#CC[C@@H]1C=C[C@@H](P)N1 | 0.16 ± 0.03 | 1.96 ± 0.03
C#Cc1ccc[nH]1.C#N | N#CC=C=C1CC=CN1 | -0.19 ± 0.03 | 2.00 ± 0.03
CS.[SiH3]c1ccc[nH]1 | CSC1C=C([SiH3])NC1 | 0.09 ± 0.02 | 2.02 ± 0.02
c1cc[nH]c1.c1ccoc1 | C1=C[C@@H]([C@H]2C=COC2)C=N1 | 0.49 ± 0.03 | 2.28 ± 0.03
C=CC=C.ClCc1ccc[nH]1 | C=C=CCC1CC=C(CCl)N1 | 0.51 ± 0.03 | 2.35 ± 0.03
Clc1ccc(-c2ccc[nH]2)cc1.S | SC1CC(c2ccc[nH]2)=CC=C1Cl | 0.44 ± 0.04 | 2.40 ± 0.04
C=CN(C)C.ClCc1ccc[nH]1 | CN(C)/C=C/C1(CCl)C=CCN1 | 0.13 ± 0.04 | 2.61 ± 0.04
C=P.Fc1ccc(-c2ccc[nH]2)cc1 | CPC1C=C=C(c2ccc(F)cc2)N1 | 1.52 ± 0.04 | 2.89 ± 0.05
C=COC.ClCc1ccc[nH]1 | COCCC1(CCl)C=C=CN1 | 2.26 ± 0.03 | 4.39 ± 0.04